Lowest calculated barriers found (gas phase, no zero-point energy; relative to separate molecules; products in contact; machine-learned potential)

Reactions of C=CN(C)C.O=S(=O)(Cl)CO
- C[N+](C)=CCS(=O)(=O)CO.[Cl-]: ΔE = -9 ± 3 kJ/mol   activation energy 114 ± 3 kJ/mol
- CC=[N+](C)C.O=S([O-])(Cl)=CO: ΔE = 67 ± 3 kJ/mol   activation energy 144 ± 3 kJ/mol
- CN(C)C1COS1(=O)(Cl)CO: ΔE = 69 ± 3 kJ/mol   activation energy 229 ± 9 kJ/mol
- C=S(=O)([O-])Cl.C[N+](C)=CCO: ΔE = 61 ± 3 kJ/mol   activation energy 261 ± 4 kJ/mol
- C=C[NH+](C)C.O=S([O-])(Cl)=CO: ΔE = 123 ± 3 kJ/mol   activation energy 285 ± 3 kJ/mol
- CN(C)CCOS(=O)(Cl)=CO: ΔE = 157 ± 3 kJ/mol   activation energy 290 ± 3 kJ/mol